Easiest calculated reactions found for COCOCC(C)=O, by partner (electronic energies, gas phase; reactants and products apart; closed-shell steps only)

formonitrile oxide: COCOCC1(C)OC=NO1, barrier 0.75 ± 0.03 eV, ΔE -1.52 ± 0.03 eV
hydrogen chloride: COCOCC(C)(O)Cl, barrier 1.02 ± 0.03 eV, ΔE -0.40 ± 0.03 eV
ammonia: COCOCC(C)(N)O, barrier 1.38 ± 0.03 eV, ΔE -0.34 ± 0.03 eV
hydrogen fluoride: COCOCC(C)(O)F, barrier 1.47 ± 0.03 eV, ΔE -0.56 ± 0.03 eV
imidazole: C=C(COCOC)OC1NC=CN1, barrier 1.55 ± 0.04 eV, ΔE 1.09 ± 0.04 eV
ethanol: CCOC(C)(O)COCOC, barrier 1.57 ± 0.02 eV, ΔE -0.53 ± 0.02 eV
methyl vinyl ether: C=C(COCOC)OC(C)OC, barrier 1.70 ± 0.02 eV, ΔE -0.31 ± 0.02 eV
cyclopentadiene: C=C(COCOC)OC1C=CCC1, barrier 1.87 ± 0.02 eV, ΔE -0.05 ± 0.02 eV
methanethiol: COCOCC(C)(O)SC, barrier 1.88 ± 0.03 eV, ΔE -0.45 ± 0.03 eV
phosphine: COCOCC(C)(O)P, barrier 1.98 ± 0.03 eV, ΔE -0.39 ± 0.03 eV
pyrrole: COCOCC(C)(O)n1cccc1, barrier 2.19 ± 0.04 eV, ΔE -0.57 ± 0.04 eV
hydrazine: CC(=O)NN.COCOC, barrier 2.62 ± 0.03 eV, ΔE -0.69 ± 0.03 eV
performic acid: CC(=O)COCOCC(O)OO, barrier 3.65 ± 0.02 eV, ΔE -0.06 ± 0.02 eV